Computed barriers for different R in [R]C=CC=O with formonitrile oxide ([3+2] cycloaddition) (gas phase, no zero-point energy; relative to separate molecules; lowest routes found; from a machine-learned potential, ±3 kJ/mol)

R = ethynyl: C#C/C=C/C=O.C#[N+][O-] → C#C/C=C/C1OC=NO1

barrier, kJ/mol
C#C/C=C/C=O.C#[N+][O-] → C#C/C=C/C1OC=NO1: 62
C#[N+][O-].O=C/C=C/B(O)O → OB(O)/C=C/C1OC=NO1: 63
C#[N+][O-].O=C/C=C/CCl → ClC/C=C/C1OC=NO1: 65
C#[N+][O-].C=CC=O → C=CC1OC=NO1: 65
C#[N+][O-].NC/C=C/C=O → NC/C=C/C1OC=NO1: 73